Calculated reaction path (electronic energies, gas phase; machine-learned potential, ±2 kJ/mol)

C[C@@H]1OC[C@@H]2[C@H](Cl)[C@@H]21 → CC1=CC(Cl)CCO1

Reactant (Å):
C 0.43 2.07 0.52
C -0.46 0.93 0.06
O -0.77 0.11 1.18
C -1.09 -1.19 0.71
C -0.33 -1.39 -0.58
C 1.13 -1.04 -0.56
Cl 2.06 -1.02 0.92
C 0.13 -0.00 -0.97
H -0.07 2.62 1.32
H 0.61 2.75 -0.30
H 1.38 1.69 0.89
H -1.38 1.34 -0.36
H -2.16 -1.29 0.51
H -0.81 -1.89 1.50
H -0.69 -2.12 -1.29
H 1.72 -1.45 -1.36
H 0.15 0.33 -2.00

Transition state (Å), 307 kJ/mol above it:
C -0.39 2.33 0.01
C -0.18 0.85 0.06
O -0.89 0.31 1.16
C -0.77 -1.10 1.09
C -0.46 -1.53 -0.30
C 0.91 -1.11 -0.73
Cl 2.17 -2.26 -0.18
C 1.11 0.29 -0.25
H -1.46 2.55 -0.02
H 0.08 2.77 -0.87
H 0.02 2.80 0.90
H -0.77 0.15 -0.80
H -1.67 -1.54 1.50
H 0.10 -1.39 1.72
H -0.87 -2.44 -0.70
H 0.97 -1.10 -1.82
H 1.95 0.88 -0.58

Product (Å), at -83 kJ/mol:
C 0.01 2.48 0.51
C 0.00 1.02 0.22
O -0.98 0.39 0.90
C -0.86 -1.04 0.92
C -0.60 -1.57 -0.47
C 0.72 -1.02 -0.97
Cl 2.09 -1.98 -0.26
C 0.85 0.41 -0.63
H -0.96 2.92 0.29
H 0.77 2.99 -0.08
H 0.21 2.65 1.57
H -1.40 -1.24 -1.14
H -1.80 -1.40 1.33
H -0.04 -1.31 1.59
H -0.60 -2.66 -0.46
H 0.83 -1.18 -2.04
H 1.62 1.00 -1.10

Changing bonds at start, saddle and product (Å; atoms numbered as listed): C2-H12 1.10, 1.26, 2.98; C5-C8 1.51, 2.40, 2.47; C5-H12 2.94, 1.77, 1.09


COC(C)C(C)=N → C/C=C(\C)N.C=O (loss of formaldehyde)

Reactant (Å):
C 1.34 0.21 1.74
O 0.71 -0.80 0.99
C 0.60 -0.47 -0.38
C 0.10 -1.71 -1.09
C -0.33 0.71 -0.59
C -1.70 0.61 0.02
N 0.10 1.69 -1.27
H 1.44 -0.16 2.76
H 2.33 0.44 1.34
H 0.76 1.14 1.75
H 1.57 -0.17 -0.78
H -0.85 -2.03 -0.67
H 0.82 -2.51 -0.97
H -0.04 -1.51 -2.16
H -1.64 0.23 1.04
H -2.21 1.57 0.01
H -2.31 -0.10 -0.55
H -0.62 2.41 -1.37

Transition state (Å), 222 kJ/mol above it:
C 1.47 0.32 1.61
O 1.00 -0.73 0.99
C 0.50 -0.47 -0.76
C 0.01 -1.84 -1.09
C -0.34 0.62 -0.53
C -1.80 0.48 -0.22
N 0.34 1.73 -0.18
H 0.98 0.58 2.54
H 2.54 0.51 1.54
H 1.03 1.38 0.76
H 1.48 -0.21 -1.13
H -0.85 -2.11 -0.48
H 0.80 -2.56 -0.90
H -0.26 -1.91 -2.14
H -1.94 0.29 0.85
H -2.34 1.39 -0.47
H -2.26 -0.34 -0.77
H -0.28 2.44 0.21

Product (Å), at +49 kJ/mol:
C 1.21 -0.88 1.83
O 1.13 -2.08 1.84
C 0.48 -0.14 -0.98
C 0.03 -1.52 -1.35
C -0.25 0.82 -0.39
C -1.67 0.68 0.06
N 0.26 2.11 -0.19
H 0.39 -0.24 2.20
H 2.10 -0.35 1.47
H 1.26 2.19 -0.31
H 1.50 0.11 -1.24
H -1.04 -1.66 -1.20
H 0.55 -2.27 -0.76
H 0.25 -1.72 -2.40
H -1.76 0.97 1.11
H -2.31 1.35 -0.52
H -2.03 -0.33 -0.04
H -0.03 2.54 0.68

Changing bonds at start, saddle and product (Å; atoms numbered as listed): C1-H10 1.09, 1.42, 3.74; O2-C3 1.42, 1.84, 3.49; N7-H10 3.15, 1.22, 1.01